Isomers, calculated energies in kJ/mol (gas phase, electronic energies; best shapes found; from a machine-learned potential, ±3 kJ/mol)

CC(=O)OB(O)C(C)C#N  0
CC(=O)CC(C#N)B(O)O  8
C[C@]1(O)C[C@@H](C#N)B(O)O1  20
C=C1CC(B(O)O)C(=N)O1  34
C=C(O)CC(C#N)B(O)O  67
CC(=O)CC=C=NB(O)O  67
C/C(O)=C\C(C#N)B(O)O  80
C=C(CC=C=N)OB(O)O  85
CC(=O)[C@H]1C(=N)[C@@H]1B(O)O  173
C=C(O)CC(C#[NH+])B([O-])O  260
CC1(O)CC(B(O)O)=C=N1  331

---

CC1=C(Cl)C(C)CCO1  0
CC1=C(C(C)Cl)CCO1  3
C/C(Cl)=C1\OCCC1C  14
C=C[C@H](C)[C@H](Cl)C(C)=O  18
C=C[C@H](C)[C@@H](Cl)C(C)=O  22
C/C=C(\Cl)C(C)CC=O  29
C=CC(C)/C(Cl)=C(/C)O  64
C=C=C(Cl)C(C)CCO  143

---

[C-]#[N+][SiH2]CCCl  0
N#CC([SiH3])CCl  44
N#CC(Cl)C[SiH3]  58
[SiH3]N=C=CCCl  82
N=C=C([SiH3])CCl  124
N=C1[SiH2]C1CCl  207

---

CO[C@H]1O[SiH2]C[C@@H]1C#N  0
COC(=O)C1C=N[SiH2]C1  22
CO[SiH2]CC(C#N)C=O  33
COC(=O)C(C#N)C[SiH3]  94
COC(=O)C1[C]N[SiH2]C1  156
CO/C(O)=C(/C#N)C[SiH3]  161
[C-]#[N+]CC([SiH3])C(=O)OC  172

---

C=C=C1CCCC(C)(O)C1=O  0
C=CC(=C=O)CCCC(C)=O  1
C=C=C(CCC)C(=O)C(C)=O  44
C=CC(=C)C(=O)C(C)(O)C=C  50
C=C=C1CCC[C@]2(C)O[C@]12O  72
C=C=C(C=O)CCCC(=C)O  88

---

CS(=O)COS(=O)(=O)[O-]  0
[CH2-][S+](O)COS(=O)(=O)[O-]  103
C[S+](O)[CH-]OS(=O)(=O)[O-]  135